Calculated barriers (gas phase, electronic energies; relative to separate molecules; from a machine-learned potential)

reaction, barrier (kcal/mol)
CC1=C=CNC(C)(ON)S1>>C#CC(C)=S.CC(=N)ON  24.4 ± 0.7
CC1=C=CNC(C)(ON)S1>>CC#C/C=[NH+]\C(C)([S-])ON  24.8 ± 0.7
CO[C@@H]1CN1S[C@@H](C)C#N>>COC/C=N/SC(C)C#N  54.0 ± 0.7
C/C=C1/OC(S)(CC)S1>>CC=C=S.CCC(=O)S  32.5 ± 0.6
C/C=C1/OC(S)(CC)S1>>CC=C=O.CCC(=S)S  35.3 ± 0.8
C/C=C1/OC(S)(CC)S1>>CCC(=S)OC(=S)CC  39.2 ± 0.6
C/C=C1/OC(S)(CC)S1>>C/C=C(/O)SC(=S)CC  40.4 ± 0.6
C=C=C1CC1(C)NO>>CC#CC/C(C)=N/O  34.8 ± 0.6
C=C=C1CC1(C)NO>>C=C(CC#CC)NO  36.3 ± 0.6
CN(O)C(P)Br.O/C=C/C1=CC1>>CN(O)[C@@H](Br)P[C@H](O)C=C1CC1  25.9 ± 0.8
CN(O)C(P)Br.O/C=C/C1=CC1>>CN(O[C@@H](O)C=C1CC1)[C@@H](P)Br  37.5 ± 0.9
CN(O)C(P)Br.O/C=C/C1=CC1>>O[C@@H](C=C1CC1)CN(O)[C@@H](P)Br  49.6 ± 2.2
CO[C@@H](C)[C@H]1OC=C1C>>COC(C)/C=C(\C)C=O  30.6 ± 0.4
CO[C@@H](C)[C@H]1OC=C1C>>C=COC.CC1=COC1  64.8 ± 0.4
CO[C@@H](C)[C@H]1OC=C1C>>C=CC1OC=C1C.CO  70.4 ± 0.4
CO[C@@H](C)[C@H]1OC=C1C>>C#CC.COC(C)C=O  78.8 ± 0.4